Computed reactions, easiest found (gas phase, no zero-point energy; relative to separate molecules; products apart, ions in contact; machine-learned potential)

reaction, barrier, reaction energy (kcal/mol)
FC(F)(F)Oc1ccco1.O=CO >> O[C@@H]1O[C@]2(OC(F)(F)F)C=C[C@H]1O2  33.2 ± 0.9  11.7 ± 0.9
FC(F)(F)Oc1ccco1.O=CO >> O=COC1(OC(F)(F)F)CC=CO1  33.5 ± 0.9  -6.4 ± 0.9
FC(F)(F)Oc1ccco1.O=CO >> O=COC1C=C(OC(F)(F)F)OC1  34.1 ± 0.9  -2.2 ± 0.9
FC(F)(F)Oc1ccco1.O=CO >> O=COC1CC=C(OC(F)(F)F)O1  39.0 ± 0.9  -4.0 ± 0.9
FC(F)(F)Oc1ccco1.O=CO >> O=C(O)[C@@H]1C=C[C@@H](OC(F)(F)F)O1  47.6 ± 0.9  -15.1 ± 0.9
FC(F)(F)Oc1ccco1.O=CO >> O.O=Cc1coc(OC(F)(F)F)c1  74.2 ± 0.9  6.1 ± 0.9
FC(F)(F)Oc1ccco1.O=CO >> OC(O)c1ccoc1OC(F)(F)F  74.6 ± 0.9  -0.7 ± 0.9
O=CO.c1ccc(Cc2ccco2)cc1 >> O=COC1(Cc2ccccc2)CC=CO1  33.7 ± 0.6  -1.0 ± 0.6
COCC=O.N >> COCC(N)O  27.4 ± 0.4  -14.7 ± 0.4
COCC=O.N >> COCC(N)=O.[H][H]  67.3 ± 0.4  -5.6 ± 0.4
CN(C)c1ccco1.Cl >> CN(C)C1(Cl)CC=CO1  6.9 ± 0.6  -5.6 ± 0.6
CN(C)c1ccco1.Cl >> C[N+](C)=C1C=CCO1.[Cl-]  10.2 ± 0.6  -3.3 ± 0.6
CN(C)c1ccco1.Cl >> CN(C)C1=CCC(Cl)O1  33.9 ± 0.6  -6.1 ± 0.6
CN(C)c1ccco1.Cl >> CN(C)[C@@H]1OC=C[C@H]1Cl  38.5 ± 0.7  -1.8 ± 0.6
C#N.Clc1ccco1 >> Cl[C@@]12C=C[C@@H](N=C1)O2  31.9 ± 0.6  12.6 ± 0.6
C#N.Clc1ccco1 >> Cl[C@@]12C=C[C@@H](C=N1)O2  32.5 ± 0.6  12.9 ± 0.6
C#N.Clc1ccco1 >> N#C[C@@H]1C=C[C@@H](Cl)O1  45.1 ± 0.6  -10.1 ± 0.6
C#N.Clc1ccco1 >> N#CC1(Cl)C=CCO1  46.0 ± 0.6  -7.2 ± 0.6
C#N.Clc1ccco1 >> Cl.[C-]#[N+]c1ccco1  71.7 ± 0.7  9.4 ± 0.6
C1=CCC=C1.O=CCCO >> OCC[C@@H]1O[C@H]2C=C[C@@H]1C2  25.9 ± 0.4  -8.3 ± 0.4
C1=CCC=C1.O=CCCO >> OCCC(O)C1C=CC=C1  31.9 ± 0.4  -12.4 ± 0.4
C1=CCC=C1.O=CCCO >> O=C(CCO)C1C=CCC1  38.4 ± 0.4  -25.7 ± 0.4
C1=CCC=C1.O=CCCO >> OCCCOC1C=CC=C1  52.4 ± 0.5  1.6 ± 0.4
C1=CCC=C1.O=CCCO >> OCC[C@@H](O)[C@@H]1C=C=CC1  87.6 ± 0.6  52.5 ± 2.0